Isomers, calculated energies in eV (gas phase, electronic energies; best shapes found; ±0.02 eV)

| isomer | energy |
|---|---|
| Cl[C@@H]1C[C@H]2CC[C@@H]1N2 | 0.00 |
| CCC1CC(Cl)=CN1 | 0.52 |
| CCC/C=C(/Cl)C=N | 0.84 |
| CCC1=[NH+][CH-]C(Cl)C1 | 1.58 |
| C=C(Cl)[CH-]/[NH+]=C/CC | 2.14 |
| CCC1C=C(Cl)[CH-][NH2+]1 | 2.64 |